Lowest calculated barriers found (gas phase, no zero-point energy; products apart; closed-shell steps only)

Reactant: C/C(CC(C)C)=C(\C)C(C)O
Product: C/C=C(C)\C(C)=C\C(C)C.O
Barrier: 3.09 ± 0.02 eV
Reaction energy: 0.43 ± 0.02 eV

Reactant: C/C(CC(C)C)=C(\C)C(C)O
Product: C/C=C(C)\C(C)=C/C(C)C.O
Barrier: 3.36 ± 0.02 eV
Reaction energy: 0.36 ± 0.02 eV

Reactant: C/C(CC(C)C)=C(\C)C(C)O
Product: C/C=C(C)/C(C)=C\C(C)C.O
Barrier: 3.50 ± 0.02 eV
Reaction energy: 0.43 ± 0.02 eV

Reactant: C/C(CC(C)C)=C(\C)C(C)O
Product: CC(C)C[C@H](C)[C@@]1(C)C[C@H]1O
Barrier: 3.59 ± 0.02 eV
Reaction energy: 0.37 ± 0.02 eV

Reactant: C/C(CC(C)C)=C(\C)C(C)O
Product: C.C/C(C=O)=C(\C)CC(C)C
Barrier: 3.82 ± 0.02 eV
Reaction energy: 0.26 ± 0.02 eV


Reactant: C/C=C(C)/C(=C(/C)O)C(C)C
Product: CC/C(C)=C(\C(C)=O)C(C)C
Barrier: 1.17 ± 0.02 eV
Reaction energy: -0.30 ± 0.02 eV

Reactant: C/C=C(C)/C(=C(/C)O)C(C)C
Product: C.C/C=C(\C)C(=C=O)C(C)C
Barrier: 4.19 ± 0.02 eV
Reaction energy: 0.58 ± 0.02 eV


Reactant: C#CBSOSC(O)OC
Product: C#CBS.COC(O)=S=O
Barrier: 1.35 ± 0.09 eV
Reaction energy: 0.30 ± 0.03 eV

Reactant: C#CBSOSC(O)OC
Product: C#CBSOS.COC=O
Barrier: 1.56 ± 0.03 eV
Reaction energy: 0.06 ± 0.03 eV

Reactant: C#CBSOSC(O)OC
Product: C#CBSOSC=O.CO
Barrier: 1.83 ± 0.03 eV
Reaction energy: 0.34 ± 0.03 eV

Reactant: C#CBSOSC(O)OC
Product: C#CBSO.COC(O)=S
Barrier: 2.43 ± 0.03 eV
Reaction energy: -0.84 ± 0.03 eV


Reactant: CO[C@]1(Cl)CCC[C@]1(C)Br
Product: Br.COC1(Cl)CCC=C1C
Barrier: 1.96 ± 0.03 eV
Reaction energy: 0.72 ± 0.03 eV

Reactant: CO[C@]1(Cl)CCC[C@]1(C)Br
Product: CC1(Br)CCC=C1Cl.CO
Barrier: 3.56 ± 0.03 eV
Reaction energy: 0.80 ± 0.03 eV


Reactant: CC1CCCN1C#CS
Product: CC1CCC[N+]1=C=C[S-]
Barrier: 1.71 ± 0.03 eV
Reaction energy: 0.10 ± 0.03 eV

Reactant: CC1CCCN1C#CS
Product: C=CCCCN=C=CS
Barrier: 1.94 ± 0.03 eV
Reaction energy: 0.22 ± 0.03 eV

Reactant: CC1CCCN1C#CS
Product: CC1CCC=[N+]1/[C-]=C/S
Barrier: 2.37 ± 0.03 eV
Reaction energy: 0.87 ± 0.03 eV

Reactant: CC1CCCN1C#CS
Product: C/C=C/CCN=C=CS
Barrier: 2.89 ± 0.03 eV
Reaction energy: 0.11 ± 0.03 eV

Reactant: CC1CCCN1C#CS
Product: C=CCC(C)N=C=CS
Barrier: 3.00 ± 0.09 eV
Reaction energy: 0.08 ± 0.03 eV


Reactant: CNC(=O)CC1(O)CS1
Product: CNC(=O)CC(=O)CS
Barrier: 1.45 ± 0.03 eV
Reaction energy: -0.24 ± 0.03 eV

Reactant: CNC(=O)CC1(O)CS1
Product: CNC(=O)/C=C(\O)CS
Barrier: 1.55 ± 0.03 eV
Reaction energy: -0.32 ± 0.03 eV

Reactant: CNC(=O)CC1(O)CS1
Product: C/[NH+]=C1/CC(O)([S-])CO1
Barrier: 1.61 ± 0.03 eV
Reaction energy: 1.34 ± 0.03 eV

Reactant: CNC(=O)CC1(O)CS1
Product: C/N=C(/O)CC1(O)CS1
Barrier: 2.05 ± 0.03 eV
Reaction energy: 0.72 ± 0.03 eV

Reactant: CNC(=O)CC1(O)CS1
Product: C=C(O)NC.O=C1CS1
Barrier: 2.14 ± 0.03 eV
Reaction energy: 1.98 ± 0.03 eV

Reactant: CNC(=O)CC1(O)CS1
Product: CNC(=O)CC(O)C=S
Barrier: 2.18 ± 0.03 eV
Reaction energy: 0.22 ± 0.03 eV

Reactant: CNC(=O)CC1(O)CS1
Product: CNC(=O)CC(=O)SC
Barrier: 2.60 ± 0.09 eV
Reaction energy: -0.59 ± 0.03 eV

Reactant: CNC(=O)CC1(O)CS1
Product: CN/C(O)=C\C1(O)CS1
Barrier: 2.91 ± 0.03 eV
Reaction energy: 1.22 ± 0.03 eV


Reactant: CC1=C(C)[C@H](CF)[C@H](S)O1
Product: CC(=O)[C@@H](C)[C@@H](C=S)CF
Barrier: 1.47 ± 0.03 eV
Reaction energy: 0.01 ± 0.03 eV

Reactant: CC1=C(C)[C@H](CF)[C@H](S)O1
Product: C/C(O)=C(\C)C(C=S)CF
Barrier: 1.69 ± 0.03 eV
Reaction energy: 0.48 ± 0.03 eV

Reactant: CC1=C(C)[C@H](CF)[C@H](S)O1
Product: CC(=O)/C(C)=C(/CF)CS
Barrier: 2.91 ± 0.03 eV
Reaction energy: 0.06 ± 0.03 eV

Reactant: CC1=C(C)[C@H](CF)[C@H](S)O1
Product: C/C(CCF)=C(\C)OC=S
Barrier: 3.38 ± 0.03 eV
Reaction energy: 0.44 ± 0.03 eV

Reactant: CC1=C(C)[C@H](CF)[C@H](S)O1
Product: C/C(S)=C(\C)C(C=O)CF
Barrier: 3.38 ± 0.03 eV
Reaction energy: 0.28 ± 0.03 eV


Reactant: C=C(CBr)C(N)=O
Product: C=C(CBr)C(=N)O
Barrier: 1.98 ± 0.02 eV
Reaction energy: 0.50 ± 0.02 eV

Reactant: C=C(CBr)C(N)=O
Product: NCC(=C=O)CBr
Barrier: 2.69 ± 0.02 eV
Reaction energy: 1.03 ± 0.02 eV

Reactant: C=C(CBr)C(N)=O
Product: CC1(CBr)NC1=O
Barrier: 3.26 ± 0.02 eV
Reaction energy: 1.35 ± 0.02 eV

Reactant: C=C(CBr)C(N)=O
Product: NC1(O)C=C1CBr
Barrier: 3.27 ± 0.02 eV
Reaction energy: 2.42 ± 0.02 eV

Reactant: C=C(CBr)C(N)=O
Product: C=CCBr.N=C=O
Barrier: 3.51 ± 0.02 eV
Reaction energy: 0.78 ± 0.02 eV